Calculated start, saddle point and product (gas phase, no zero-point energy; ±0.7 kcal/mol)

CNC1=C(C)NC(Br)=CC1 → CNC1=C(C)[NH+]=C=CC1.[Br-] (dissociation)

21
reactant, positions in Å
C -0.507 2.175 1.644
N 0.252 0.940 1.474
C -0.085 0.160 0.351
C 0.817 -0.246 -0.559
C 2.263 0.134 -0.587
N 0.449 -1.136 -1.597
C -0.757 -1.798 -1.469
Br -0.949 -3.262 -2.642
C -1.721 -1.435 -0.622
C -1.534 -0.248 0.278
H -1.554 1.944 1.824
H -0.129 2.701 2.517
H -0.447 2.842 0.776
H 1.243 1.120 1.519
H 2.593 0.253 -1.620
H 2.444 1.079 -0.081
H 2.893 -0.627 -0.120
H 1.200 -1.694 -1.971
H -2.645 -1.990 -0.597
H -2.155 0.590 -0.060
H -1.876 -0.488 1.290

21
transition state, 56.0 kcal/mol above the reactant
C -0.694 2.031 1.857
N 0.242 1.145 1.191
C -0.101 0.287 0.193
C 0.841 -0.237 -0.655
C 2.293 0.106 -0.677
N 0.429 -1.361 -1.374
C -0.829 -1.461 -1.680
Br 0.425 -4.250 -1.588
C -1.870 -0.830 -1.161
C -1.551 -0.163 0.156
H -1.466 1.468 2.378
H -0.148 2.606 2.598
H -1.170 2.725 1.160
H 1.211 1.403 1.243
H 2.688 -0.013 -1.684
H 2.462 1.141 -0.381
H 2.871 -0.541 -0.014
H 0.925 -2.310 -1.418
H -2.808 -0.676 -1.665
H -2.205 0.708 0.218
H -1.750 -0.762 1.052

21
product, 50.7 kcal/mol relative to the reactant
C -0.667 1.579 2.209
N 0.202 1.135 1.139
C -0.199 0.372 0.099
C 0.737 -0.245 -0.710
C 2.215 -0.141 -0.538
N 0.222 -1.189 -1.573
C -0.979 -0.994 -2.038
Br 1.915 -3.646 -1.681
C -1.982 -0.324 -1.479
C -1.688 0.136 -0.073
H -1.027 0.751 2.821
H -0.107 2.261 2.842
H -1.524 2.115 1.806
H 1.191 1.154 1.320
H 2.701 -0.932 -1.105
H 2.589 0.828 -0.870
H 2.498 -0.280 0.509
H 0.805 -2.144 -1.705
H -2.851 0.019 -2.014
H -2.220 1.079 0.051
H -2.038 -0.519 0.733

Bond lengths, start to saddle to product (Å; atoms in order): C7–Br8 1.89, 3.06, 3.94


CC(C)/C(=C/N)CC=N → C=C(C=N)C(C)C.C=N

23
reactant, positions in Å
C 0.381 1.097 1.921
C -0.766 0.820 0.949
C -1.846 -0.026 1.623
C -0.277 0.183 -0.328
C -0.474 0.783 -1.510
N -0.113 0.264 -2.757
C 0.428 -1.151 -0.263
C 1.879 -1.029 -0.641
N 2.485 -1.649 -1.574
H 0.013 1.587 2.823
H 1.135 1.738 1.464
H 0.867 0.169 2.230
H -1.213 1.780 0.676
H -2.692 -0.181 0.955
H -1.459 -1.005 1.909
H -2.205 0.460 2.531
H -1.013 1.721 -1.551
H -0.098 0.952 -3.490
H 0.740 -0.273 -2.762
H 0.370 -1.553 0.751
H -0.050 -1.875 -0.930
H 2.457 -0.303 -0.070
H 1.844 -2.301 -2.031

23
transition state, 63.1 kcal/mol above the reactant
C 0.419 0.944 1.813
C -0.848 0.753 0.980
C -1.882 -0.056 1.759
C -0.550 0.124 -0.357
C -0.566 0.880 -1.534
N -0.046 0.331 -2.625
C 0.058 -1.139 -0.488
C 1.831 -0.701 -1.134
N 2.663 -1.686 -1.149
H 0.181 1.399 2.774
H 1.139 1.581 1.300
H 0.901 -0.015 2.009
H -1.270 1.743 0.779
H -2.798 -0.182 1.185
H -1.493 -1.048 1.995
H -2.129 0.439 2.699
H -0.852 1.928 -1.502
H 0.124 1.016 -3.355
H 1.068 -0.373 -2.071
H 0.267 -1.705 0.412
H -0.209 -1.738 -1.350
H 2.157 0.216 -0.630
H 2.231 -2.503 -1.585

23
product, 23.8 kcal/mol relative to the reactant
C 0.250 1.363 1.368
C -1.079 0.764 0.901
C -1.666 -0.123 1.986
C -0.894 0.063 -0.423
C -0.564 0.946 -1.564
N -0.002 0.515 -2.626
C -1.020 -1.253 -0.619
C 2.635 -1.000 -0.887
N 3.322 -2.063 -0.756
H 0.107 1.943 2.280
H 0.690 2.019 0.616
H 0.963 0.565 1.578
H -1.774 1.593 0.723
H -2.618 -0.558 1.680
H -0.983 -0.936 2.233
H -1.831 0.457 2.893
H -0.836 1.998 -1.434
H 0.110 1.272 -3.297
H 1.870 -0.842 -1.646
H -1.275 -1.926 0.184
H -0.873 -1.667 -1.607
H 2.818 -0.182 -0.196
H 3.047 -2.741 -1.466

Changing bonds at start, saddle and product (Å; atoms numbered as listed): N6–H19 1.01, 1.43, 2.51; C7–C8 1.50, 1.94, 3.67; C8–H19 2.52, 1.25, 1.09